Calculated reactions (gas phase, electronic energies; relative to separate molecules; products apart, ions in contact; closed-shell steps only; machine-learned potential)

C/C(=C(\O)[CH:2](C)[NH2:3])[NH2:1]>>CC(/C(O)=[CH:2]/C)=[NH:1].[NH3:3]
broken N1–H4, C2–N3; formed N3–H4
ΔE 2.7 ± 0.6 kcal/mol, barrier 40.8 ± 0.6 kcal/mol

C/C(=C(\O)[CH:2](N)[CH3:3])[NH2:1]>>CC(/C(O)=[CH:2]/N)=[NH:1].[CH4:3]
broken N1–H4, C2–C3; formed C3–H4
ΔE 10.4 ± 0.6 kcal/mol, barrier 62.3 ± 0.6 kcal/mol

CC(N)/[C:2](=[C:1](/C)N)[OH:3]>>C[C@@H](N)[C@H:2]1[C@@:1](C)(N)[O:3]1
broken O3–H4; formed C1–O3, C2–H4
ΔE 8.3 ± 0.6 kcal/mol, barrier 63.3 ± 0.6 kcal/mol

CC(N)/C(O)=C(/[CH3:1])[NH2:2]>>CC(N)[C-](O)C(=[CH2:1])[NH3+:2]
broken C1–H3; formed N2–H3
ΔE 59.7 ± 0.6 kcal/mol, barrier 75.5 ± 0.6 kcal/mol

C/C(N)=[C:1](\[OH:2])[CH:3](C)N>>CC(N)=[C:1]=[C:3](C)N.[OH2:2]
broken C1–O2, C3–H4; formed O2–H4
ΔE 24.3 ± 0.6 kcal/mol, barrier 86.8 ± 0.6 kcal/mol


CC[P:1](C)O[C:2]1(C)[CH2:3][O:4]1>>CC[P:1](C)(O[C:2](C)=[CH2:3])=[O:4]
broken C2–O4, C3–O4; formed P1–O4
ΔE -53.4 ± 0.6 kcal/mol, barrier 44.4 ± 0.6 kcal/mol

CCP(C)O[C:1]1(C)[CH2:2][O:3]1>>CCP(C)O[CH:1](C)[CH:2]=[O:3]
broken C1–O3, C2–H4; formed C1–H4
ΔE -14.1 ± 0.6 kcal/mol, barrier 48.2 ± 0.6 kcal/mol

CCP(C)O[C:1]1([CH3:2])C[O:3]1>>CCP(C)O[C:1](C[OH:3])=[CH2:2]
broken C1–O3, C2–H4; formed O3–H4
ΔE -5.6 ± 0.6 kcal/mol, barrier 55.0 ± 0.6 kcal/mol

CC1([O:3][P:2](C)[CH2:1]C)CO1>>C/[CH:1]=[P:2]/C.CC1([OH:3])CO1
broken C1–H4, P2–O3; formed O3–H4
ΔE 35.4 ± 0.6 kcal/mol, barrier 66.1 ± 0.6 kcal/mol

CCP(C)[O:1][C:2]1([CH3:3])CO1>>C1O[C:2]1=[CH2:3].CCP(C)[OH:1]
broken O1–C2, C3–H4; formed O1–H4
ΔE 30.0 ± 0.6 kcal/mol, barrier 71.8 ± 0.6 kcal/mol


CC(C)C([OH:4])[SH:5].F[C:1]#[C:2]C1C[BH:3]1>>CC(C)C1[O:4][CH:2]2C3C[BH-:3]3[C:1]2(F)[SH+:5]1
broken O4–H6; formed C1–B3, C1–S5, C2–O4, C2–H6
ΔE -36.6 ± 0.9 kcal/mol, barrier 65.5 ± 0.8 kcal/mol


N=C=C1C=C[C:1]1([NH2:2])[Cl:3]>>N=C=C1C=C[C:1]1=[NH:2].[ClH:3]
broken C1–Cl3, N2–H4; formed Cl3–H4
ΔE 11.7 ± 0.6 kcal/mol, barrier 22.8 ± 0.6 kcal/mol

N=C=[C:1]1C=C[C:2]1(N)Cl>>N=C=[C:1]=C/C=[C:2](/N)Cl
broken C1–C2
ΔE -4.3 ± 0.6 kcal/mol, barrier 29.9 ± 0.6 kcal/mol

N=C=[C:1]1C=C[C:2]1(N)Cl>>N=C=[C:1]=C/C=[C:2](\N)Cl
broken C1–C2
ΔE -7.9 ± 0.6 kcal/mol, barrier 33.7 ± 0.6 kcal/mol

N=C=C1C=[CH:1][C:2]1(Cl)[NH2:3]>>N=C=C(C=[CH2:1])[C:2](Cl)=[NH:3]
broken C1–C2, N3–H4; formed C1–H4
ΔE -20.5 ± 0.6 kcal/mol, barrier 61.0 ± 2.1 kcal/mol


C[C@:1]1(N)[CH2:2][C@@H:3]1[Br:4]>>C[C:1](N)([CH:3]=[CH2:2])[Br:4]
broken C1–C2, C3–Br4; formed C1–Br4
ΔE -11.5 ± 0.4 kcal/mol, barrier 27.1 ± 0.4 kcal/mol

C[C@]1([NH2:1])C[C@@H:2]1Br>>CC1([NH3+:1])C[C-:2]1Br
broken C2–H3; formed N1–H3
ΔE 63.8 ± 0.4 kcal/mol, barrier 66.3 ± 0.4 kcal/mol

C[C@:1]1(N)[CH2:2][C@@H:3]1Br>>C/[C:1](N)=[CH:2]\[CH2:3]Br
broken C1–C3, C2–H4; formed C3–H4
ΔE -13.3 ± 0.4 kcal/mol, barrier 66.6 ± 2.0 kcal/mol

C[C@]1([NH2:1])[CH2:2][C@@H:3]1[Br:4]>>CC1([NH3+:1])[CH:2]=[CH:3]1.[Br-:4]
broken C2–H5, C3–Br4; formed N1–H5
ΔE 30.0 ± 0.5 kcal/mol, barrier 70.1 ± 0.4 kcal/mol

Br[C@H]1C[C@:2]1([CH3:1])[NH2:3]>>BrC1C[C:2]1=[CH2:1].[NH3:3]
broken C1–H4, C2–N3; formed N3–H4
ΔE 29.3 ± 0.4 kcal/mol, barrier 79.0 ± 0.4 kcal/mol


N=[CH:1][C:2](=C=C(F)N=[O:3])C=S>>N=[CH:1][O:3]/N=C(/F)C#[C:2]C=S
broken C1–C2; formed C1–O3
ΔE -15.6 ± 0.7 kcal/mol, barrier 40.8 ± 0.7 kcal/mol

O=N[C:4](F)=C=[C:3](C=S)[CH:2]=[NH:1]>>O=N[CH:4](F)C#[C:3]C=S.[N:1]#[CH:2]
broken N1–H5, C2–C3; formed C4–H5
ΔE 12.7 ± 0.7 kcal/mol, barrier 49.4 ± 0.7 kcal/mol

N=[CH:1]C(C=S)=[C:2]=C(F)N=[O:3]>>N=[C:1]1C(C=S)=[C:2]1/C(F)=N\[OH:3]
broken C1–H4; formed C1–C2, O3–H4
ΔE -4.6 ± 0.7 kcal/mol, barrier 57.1 ± 2.2 kcal/mol

N=[CH:1]C(C=S)=[C:2]=C(F)N=O>>N=[C:1]=C(C=S)/[CH:2]=C(/F)N=O
broken C1–H3; formed C2–H3
ΔE -19.2 ± 2.1 kcal/mol, barrier 61.0 ± 0.8 kcal/mol